Loss of carbon monoxide: 7 computed examples (gas phase, no zero-point energy; products apart; closed-shell steps only; machine-learned potential, ±0.6 kcal/mol)

(barrier, reaction energy; kcal/mol)
C=C[Si](C=O)(OC)C(C)=O | C=C[Si@]1(OC)O[C@H]1C.[C-]#[O+] | 52 | -8
CC1(C=O)CCC(=O)C1=S | CC1=C(S)C(=O)CC1.[C-]#[O+] | 28 | -11
CP1C(=C=O)C[C@H](O)[C@H]1O | CP1[C@@H]2C[C@H](O)[C@H]1O2.[C-]#[O+] | 71 | 23
CCC(CN)OC=O | CCC(O)CN.[C-]#[O+] | 71 | 10
CC(O)C=C=CC(=O)CC=O | C=C(O)C=C=CC(C)O.[C-]#[O+] | 44 | 9
O=C1OC[C@]12CC[C@H]2S | S[C@@H]1CC[C@]12CO2.[C-]#[O+] | 86 | 27
CCC(C)[SiH2]C(=O)O | CCC(C)[SiH2]O.[C-]#[O+] | 33 | -15